Lowest calculated barriers found (gas phase, electronic energies; reactants and products apart; ±0.7 kcal/mol)

O=CC(=O)F.ON1C=CN1

| product | barrier (kcal/mol) | reaction energy (kcal/mol) |
|---|---|---|
| F.O=CC(=O)C1C=[N+]([O-])N1 | 20 | -12 |